[R]C=CC(=O)OC with diazomethane ([3+2] cycloaddition): computed barriers against R (gas phase, no zero-point energy; relative to separate molecules; lowest routes found; from a machine-learned potential, ±0.03 eV)

R = methoxy: C=[N+]=[N-].CO/C=C/C(=O)OC → CO/C=C/C1(OC)N=NCO1

barrier, reaction energy (eV)
carboxy: 1.32, -0.26
dihydroxyboryl: 1.37, -0.25
H: 1.42, -0.20
hydroxy: 1.50, -0.15
methoxy: 1.60, -0.09